Calculated relative energies of isomers, kcal/mol (gas phase, electronic energies; best shapes found; ±0.6 kcal/mol)

CCP1[C@@H](C)[C@@H]1C < C/C=C(/C)PCC < CC/P=C(/C)CC < CCC(C)C(C)=P
0.0, 1.3, 1.8, 2.9

C#CC(O)/C(Cl)=[NH+]\[S-] < C#CC(O)/C(Cl)=[NH+]/[S-] < C#C[C@@H](O)[C@]1(Cl)NS1
0.0, 0.8, 1.2

CCCC/N=C(/C)C(=S)OC < CCC/C=N\[C@@]1(C)O[C@@]1(C)S < CC/C=C/N=C(\C)C(S)OC < CCC/C=N\C(C)=C(/S)OC < CC/C=C/N=C(/C)C(S)OC
0.0, 8.9, 12.8, 13.9, 14.1

C[C@@H]1C[C@H](N)C[C@@H]1C < CC(C)C(C)CC=N < CC(C)C(C)/C=C\N
0.0, 9.9, 10.2